Calculated reactions, lowest barriers found (electronic energies, gas phase; products apart; closed-shell steps only; ±0.6 kcal/mol)

From CCCOC(=N)COc1ccccc1
- CCCOC#N.COc1ccccc1: Ea = 116 kcal/mol, reaction energy +28 kcal/mol
From COCCC(=N)OCSC
- COCCC(=O)NCSC: Ea = 54 kcal/mol, reaction energy -20 kcal/mol  ([1,3] shift of a group)
- C=CC(=N)OCSC.CO: Ea = 65 kcal/mol, reaction energy +16 kcal/mol  (loss of methanol)
- CCOC.CSCOC#N: Ea = 109 kcal/mol, reaction energy +27 kcal/mol
From CC(=N)OCN
- C=N.CC(N)=O: Ea = 28 kcal/mol, reaction energy +9 kcal/mol
- CC(=O)NCN: Ea = 42 kcal/mol, reaction energy -12 kcal/mol  ([1,3] shift of a group)
- CC(=N)OC=N.[H][H]: Ea = 108 kcal/mol, reaction energy +32 kcal/mol  (loss of hydrogen)
From N=C(CCN)OCS
- NCCC(=[NH2+])OC[S-]: Ea = 14 kcal/mol, reaction energy +12 kcal/mol  ([1,5] hydrogen shift)
- C=S.N=C(O)CCN: Ea = 49 kcal/mol, reaction energy +18 kcal/mol
- NCCC(=O)NCS: Ea = 56 kcal/mol, reaction energy -17 kcal/mol  ([1,3] shift of a group)
- C=CC(=N)OCS.N: Ea = 64 kcal/mol, reaction energy +17 kcal/mol  (loss of ammonia)